Isomers by computed energy, kcal/mol (gas phase, no zero-point energy; best shapes found; ±0.8 kcal/mol)

C=C1C=C(C(=O)Br)C(N)=NC1 < CC1=CC(C(=O)Br)C(=N)N=C1 < C=[N+]1C(=N)/C(=C(\[O-])Br)C=C1C < CC12C=C(C(=O)Br)C(=N)N1C2 < CC1(C=C=C(O)Br)CN1C#N
0.0, 5.2, 18.1, 20.1, 61.4